Calculated reactions, lowest barriers found (electronic energies, gas phase; products apart)

From C=CC(C)(CS)CCC=O
* C/C=C(/C)CCC=O.C=S, barrier 169 ± 3 kJ/mol, energy change +100 ± 3 kJ/mol
* C/C=C(/C)CS.C=CC=O, barrier 196 ± 3 kJ/mol, energy change +78 ± 3 kJ/mol
* CC1(CCC=O)CCSC1, barrier 240 ± 9 kJ/mol, energy change -85 ± 3 kJ/mol
* C=CC(C)CCC=O.C=S, barrier 329 ± 3 kJ/mol, energy change +111 ± 3 kJ/mol
* C=C(C=O)C(C)(CC)CS, barrier 413 ± 3 kJ/mol, energy change -16 ± 3 kJ/mol